Lowest calculated barriers found (gas phase, electronic energies; products apart; closed-shell steps only; machine-learned potential)

Start: C=C(O)P(C)Cl

| product | reaction energy (kJ/mol) | barrier (kJ/mol) | kind |
|---|---|---|---|
| CC(=O)P(C)Cl | -38 ± 2 | 254 ± 2 | [1,3] hydrogen shift |
| C=C1OP1C.Cl | +165 ± 2 | 261 ± 2 | loss of hydrogen chloride |
| C=PC(=C)O.Cl | +167 ± 2 | 264 ± 2 | loss of hydrogen chloride |
| CP1CC1(O)Cl | +96 ± 2 | 296 ± 9 |  |
| C.O=C1CP1Cl | +126 ± 2 | 304 ± 2 | loss of methane |
| C#CP(C)Cl.O | +119 ± 2 | 346 ± 2 | loss of water |